Lowest calculated barriers found (electronic energies, gas phase; reactants and products apart; closed-shell steps only)

CP1C(=O)C1S
- C/P=C(/O)C=S: barrier 56 ± 9 kJ/mol   ΔE -43 ± 2 kJ/mol
- C/P=C/C(=O)S: barrier 137 ± 9 kJ/mol   ΔE -81 ± 2 kJ/mol
- C=P/C(O)=C\S: barrier 160 ± 2 kJ/mol   ΔE 4 ± 2 kJ/mol

* * *

C1=CCSC=C1.OCC12CC1=N2
- OC[C@@]12C=C1N2[C@H]1CC=CSC1: barrier 131 ± 4 kJ/mol   ΔE 10 ± 4 kJ/mol  (addition)

* * *

C[C@@]12OC(=O)[C@]1(F)N2N
- CC(=O)N(N)C(F)=C=O: barrier 90 ± 3 kJ/mol   ΔE -63 ± 3 kJ/mol
- C/C([C]F)=N\N.O=C=O: barrier 150 ± 3 kJ/mol   ΔE 36 ± 3 kJ/mol  (loss of carbon dioxide)
- CC1(N=N)OC(O)=C1F: barrier 214 ± 3 kJ/mol   ΔE 57 ± 3 kJ/mol

* * *

N/C([BH2-]/[S+]=C(/Br)CCO)=N/O
- NC1(N=O)[BH2-][S+]1C(Br)CCO: barrier 118 ± 3 kJ/mol   ΔE 28 ± 3 kJ/mol

* * *

C=NCC1(F)C=CC[SiH2]1
- C=C/C=C(/CN=C)[SiH2]F: barrier 124 ± 3 kJ/mol   ΔE -131 ± 3 kJ/mol
- C=NCC1C=C(F)[SiH2]C1: barrier 143 ± 3 kJ/mol   ΔE 0 ± 3 kJ/mol  ([3,3] sigmatropic shift)
- F[C@@]12CNC[C@@H]1C=C[SiH2]2: barrier 180 ± 3 kJ/mol   ΔE -52 ± 3 kJ/mol
- C=NC.FC1=C=CC[SiH2]1: barrier 356 ± 3 kJ/mol   ΔE 302 ± 3 kJ/mol

* * *

C[C@@]12CC[C@]1(C)S2
- CC(=S)C1(C)CC1: barrier 236 ± 2 kJ/mol   ΔE 5 ± 2 kJ/mol
- C=C1CCC1(C)S: barrier 246 ± 2 kJ/mol   ΔE 23 ± 2 kJ/mol
- CC1=CCC1(C)S: barrier 247 ± 2 kJ/mol   ΔE 19 ± 2 kJ/mol